Calculated reactions, lowest barriers found (gas phase, no zero-point energy; products in contact; closed-shell steps only; from a machine-learned potential)

reactant: COC(C=[N+](C)C)CN
product: C.C[N+]#CC(CN)OC
barrier: 438 ± 9 kJ/mol
reaction energy: 118 ± 3 kJ/mol